Computed reactions, easiest found (gas phase, electronic energies; products apart; machine-learned potential, ±3 kJ/mol)

{"reactant": "C#C[C@@](C)(CC=C)[C@H](C)F", "reactions_kj_mol": [{"product": "C=CCC=C=C(C)C(C)F", "reaction_energy": -8, "barrier": 144, "type": "[3,3] sigmatropic shift"}, {"product": "C#CC(=C)C(C)F.C=CC", "reaction_energy": 93, "barrier": 244, "type": "loss of propene"}, {"product": "C#C/C(C)=C(/C)F.C=CC", "reaction_energy": 85, "barrier": 255, "type": "loss of propene"}, {"product": "C=C1C=CC[C@@]1(C)[C@H](C)F", "reaction_energy": -155, "barrier": 317}, {"product": "C#C[C@@]1(C)C[C@@H](C)C[C@@H]1F", "reaction_energy": -72, "barrier": 392}]}